Lowest calculated barriers found (electronic energies, gas phase; from a machine-learned potential, ±3 kJ/mol)

Reactions of C=C/C(C)=C(/F)OC=S
1. C/C(=C/CC=S)C(=O)F; barrier 136 kJ/mol; ΔE -96 kJ/mol
2. CC1=CCC1(F)OC=S; barrier 189 kJ/mol; ΔE 11 kJ/mol
3. C=C/C(C)=C(/F)SC=O; barrier 194 kJ/mol; ΔE -38 kJ/mol
4. CC1=C(F)C1CSC=O; barrier 381 kJ/mol; ΔE 110 kJ/mol